Calculated reactions, lowest barriers found (electronic energies, gas phase; reactants and products apart; from a machine-learned potential, ±2 kJ/mol)

**N#CCCC(N)=O.O**

| product | reaction energy (kJ/mol) | barrier (kJ/mol) | kind |
|---|---|---|---|
| N#CCCC(N)(O)O | +15 | 168 | addition |
| N=C(O)CCC(N)=O | -46 | 227 | addition |

**CC(N)=O.O**

| product | reaction energy (kJ/mol) | barrier (kJ/mol) | kind |
|---|---|---|---|
| CC(N)(O)O | +14 | 168 | addition |
| CC(=O)O.N | -1 | 184 |  |
| C.N=C=O.O | +56 | 319 | loss of methane |
| C.NC(=O)O | -33 | 343 |  |

**C=CNC(C)=O.O**

| product | reaction energy (kJ/mol) | barrier (kJ/mol) | kind |
|---|---|---|---|
| C=CNC(C)(O)O | +20 | 182 | addition |
| CC(=O)NC(C)O | -77 | 229 | addition |
| CC(=O)NCCO | -46 | 233 | addition |